Loss of ethylene: 12 computed examples (electronic energies, gas phase; closed-shell steps only; machine-learned potential)

(barrier; kcal/mol)
CCS/C(=C\F)CC | C=C.CCC(=S)CF | 50.7 ± 0.6
C=C[C@@](N)(O)[C@@](C)(F)Cl | C=C.CC(F)(Cl)C(N)=O | 78.0 ± 0.6
CCCN=C=C(OC)C(C)=O | C=C.C=N/C=C(\OC)C(C)=O | 53.1 ± 0.8
CCN=C=C=NC=O | C=C.N#C/C=N/C=O | 27.6 ± 0.6
CCC(C=N)OC | C=C.CO/C=C\N | 59.5 ± 0.5
C=N[SiH](N)C(=C=N)CC | C=C.C=N[SiH](N)C#CN | 61.9 ± 0.7
CCOC(=S)C(=N)CC | C=C.CCC(=N)C(=O)S | 51.8 ± 0.6
CCOC(N)(F)C=O | C=C.NC(O)(F)C=O | 66.4 ± 0.6
CCC1(C)SSC(=S)C1=O | C=C.Cc1ssc(=S)c1O | 50.0 ± 0.7
CCC1(N)C=CCS1 | C=C.NC1=CCCS1 | 65.3 ± 0.6
C=C/N=C(\CC)SCF | C=C.C=C/N=C/SCF | 89.6 ± 2.1
CCN(OC)C(Br)(CN)OC | C=C.CONC(Br)(CN)OC | 78.7 ± 0.8